Calculated reactions (gas phase, electronic energies; closed-shell steps only; machine-learned potential)

**CC(=O)ON1C(=O)CC(=O)NC1=O**
→ CC(=O)ON1C(=O)CC(O)=NC1=O: activation energy 47.0 ± 0.9 kcal/mol  ([1,3] hydrogen shift)
→ CC(=O)ON1C(=O)CC(=O)N=C1O: activation energy 50.1 ± 0.9 kcal/mol  ([1,3] hydrogen shift)
→ CC(=O)On1c(=O)cc(O)[nH]c1=O: activation energy 65.2 ± 0.9 kcal/mol  ([1,3] hydrogen shift)
→ CC(=O)ONC(=O)CC(=O)N=C=O: activation energy 85.5 ± 0.9 kcal/mol


**C=CC([O-])(C=C)CCl**
→ [CH-]=CC(O)(C=C)CCl: activation energy 24.0 ± 0.6 kcal/mol  ([1,4] hydrogen shift)
→ C=COC(=C)C=C.[Cl-]: activation energy 36.4 ± 0.6 kcal/mol  (loss of chloride)
→ C=CC(O)(C=C)[CH-]Cl: activation energy 36.6 ± 0.6 kcal/mol  ([1,3] hydrogen shift)
→ C=[C-]C(O)(C=C)CCl: activation energy 39.4 ± 0.6 kcal/mol  ([1,3] hydrogen shift)
→ C=CC1(C=C)CO1.[Cl-]: activation energy 39.4 ± 0.6 kcal/mol  (loss of chloride)
→ C#C.C/C=C(\[O-])CCl: activation energy 53.6 ± 0.6 kcal/mol  (loss of acetylene)


**C=CCN1C=CCC1**
→ C=CCC1C=NCC1: activation energy 35.9 ± 0.6 kcal/mol  ([3,3] sigmatropic shift)
→ C1=CN=CC1.C=CC: activation energy 52.8 ± 0.6 kcal/mol  (loss of propene)
→ C1=CC2CCCN2C1: activation energy 56.5 ± 0.6 kcal/mol
→ C1=NCCC1.C=C=C: activation energy 68.1 ± 0.6 kcal/mol
→ C1=NCCC1C1CC1: activation energy 77.7 ± 0.6 kcal/mol


**COC(=O)CC(O)CON=O**
→ COC(=O)CC(CO)ON=O: activation energy 41.0 ± 0.8 kcal/mol
→ COC(=O)CC(O)C=O.N=O: activation energy 48.0 ± 0.8 kcal/mol
→ CO.O=NOCC1CC(=O)O1: activation energy 60.0 ± 0.8 kcal/mol  (loss of methanol)
→ C=C(O)CC(=O)OC.O=NO: activation energy 64.8 ± 0.8 kcal/mol
→ COC(C)=O.O=CCON=O: activation energy 92.8 ± 0.8 kcal/mol


**COP(=O)(OC)OCC(O)CSC**
→ COP1(O)(OC)OCC(CSC)O1: activation energy 28.4 ± 0.9 kcal/mol
→ COP(=O)(O)OC.CSCC1CO1: activation energy 70.4 ± 0.9 kcal/mol
→ COP(=O)(OC)OC/C=C/SC.O: activation energy 76.3 ± 0.9 kcal/mol  (loss of water)


**O=C(CC(O)CCl)OO**
→ C=C(O)OO.O=CCCl: activation energy 51.1 ± 0.6 kcal/mol
→ OO[C@]1(O)C[C@@H](CCl)O1: activation energy 57.6 ± 0.6 kcal/mol
→ O=C1CC(CCl)O1.OO: activation energy 59.0 ± 0.6 kcal/mol
→ O.O=C(/C=C/CCl)OO: activation energy 61.3 ± 0.6 kcal/mol  (loss of water)
→ C=C(O)CC(=O)OO.Cl: activation energy 67.7 ± 0.6 kcal/mol  (loss of hydrogen chloride)
→ O.O=C(C/C=C\Cl)OO: activation energy 74.9 ± 0.6 kcal/mol  (loss of water)
→ OO/C(O)=C/C(O)CCl: activation energy 79.2 ± 0.6 kcal/mol  ([1,3] hydrogen shift)
→ CC(=O)OO.O=CCCl: activation energy 92.3 ± 0.6 kcal/mol
→ CCl.O=CCC(=O)OO: activation energy 95.5 ± 0.6 kcal/mol  (loss of chloromethane)


**[N-]=[N+]=NC(=O)CC(O)Cc1ccccc1**
→ N#N.O=C=NCC(O)Cc1ccccc1: activation energy 28.3 ± 1.1 kcal/mol  (loss of nitrogen)
→ O=C=CC(O)Cc1ccccc1.[N-]=[N+]=N: activation energy 61.9 ± 1.1 kcal/mol


**C=C1CC1=C=C=NOC**
→ C=C1C/C1=C/C#N.C=O: activation energy 20.5 ± 0.7 kcal/mol  (loss of formaldehyde)


**N#CN1C=CCC1**
→ C#N.C1=CCN=C1: activation energy 66.7 ± 0.6 kcal/mol  (loss of hydrogen cyanide)
→ N#C/N=C\C1CC1: activation energy 74.0 ± 2.1 kcal/mol  ([1,3] shift of a group)
→ N#C[NH+]1C=C[CH-]C1: activation energy 79.4 ± 0.5 kcal/mol  (hydrogen shift)
→ C1=CC2=NN2CC1: activation energy 81.0 ± 2.1 kcal/mol


**B[Si]1(C)CO1**
→ C[BH2-][Si]1=[O+]C1: activation energy 15.4 ± 0.3 kcal/mol  ([1,2] shift of a group)
→ [BH2-]=[Si](C)[O+]=C: activation energy 35.9 ± 2.0 kcal/mol  (ring opening)


**C=CC(C)(F)N=C=N**
→ C/C(F)=C\CNC#N: activation energy 35.4 ± 0.6 kcal/mol  ([3,3] sigmatropic shift)
→ C[C@H]1N(C#N)[C@@]1(C)F: activation energy 41.0 ± 0.6 kcal/mol
→ C[C@]1(F)[C@H]2CC(=N)N21: activation energy 46.3 ± 0.6 kcal/mol
→ C=CC(=C)F.N#CN: activation energy 51.0 ± 0.6 kcal/mol
→ C=C/C(C)=N\C#N.F: activation energy 53.8 ± 0.6 kcal/mol  (loss of hydrogen fluoride)
→ C=CC(=C)N=C=N.F: activation energy 55.6 ± 0.6 kcal/mol  (loss of hydrogen fluoride)
→ C[C@H]1N(C#N)[C@]1(C)F: activation energy 55.8 ± 0.6 kcal/mol
→ C=C=C(C)F.N#CN: activation energy 64.1 ± 0.6 kcal/mol


**FCN1C=CCC1**
→ FC[N+]1=CCC[CH-]1: activation energy 64.4 ± 0.5 kcal/mol  (hydrogen shift)
→ F[CH-][N+]1=CCCC1: activation energy 75.4 ± 0.5 kcal/mol  ([1,4] hydrogen shift)
→ FC/N=C\C1CC1: activation energy 86.8 ± 2.1 kcal/mol  ([1,3] shift of a group)